Easiest reactions found, calculated (electronic energies, gas phase; reactants and products apart)

Reactions of C=CO.Cc1ccc(C#N)cc1
→ CC1=CC=C(C#N)C(CC=O)C1: barrier 42.9 ± 0.8 kcal/mol; energy change -1.1 ± 0.8 kcal/mol  (addition)
→ CC1=CCC(C#N)(CC=O)C=C1: barrier 50.1 ± 0.8 kcal/mol; energy change 5.5 ± 0.8 kcal/mol  (addition)
→ CC1=C[C@@H]2C[C@@H](O)N=C=C2C=C1: barrier 53.8 ± 0.8 kcal/mol; energy change 40.3 ± 0.9 kcal/mol  ([4+2] cycloaddition)
→ CC1=C[C@@H]2C[C@H](O)N=C=C2C=C1: barrier 54.1 ± 0.9 kcal/mol; energy change 42.3 ± 0.9 kcal/mol  ([4+2] cycloaddition)

---

Reactions of C=C1CC(=N)C1.CC(O)PN
→ CC(O)P(N)C1(C)CC(=N)C1: barrier 39.1 ± 0.8 kcal/mol; energy change -31.6 ± 0.8 kcal/mol  (addition)
→ C=C1CC(NP(N)C(C)O)C1: barrier 48.9 ± 0.8 kcal/mol; energy change -30.2 ± 0.8 kcal/mol  (addition)
→ C=C1CC(N)(CC(O)PN)C1: barrier 84.1 ± 0.8 kcal/mol; energy change -22.2 ± 0.8 kcal/mol  (addition)

---

Reactions of CNC1(NO)CC(C)=CN1
→ CN/C(C/C(C)=C\N)=[NH+]/[O-]: barrier 29.1 ± 0.7 kcal/mol; energy change 7.9 ± 0.7 kcal/mol

---

Reactions of CC(=O)C#N.Oc1ccccc1
→ CC(=O)C(=N)C1C=CC=CC1=O: barrier 28.0 ± 0.8 kcal/mol; energy change 5.1 ± 0.8 kcal/mol  (addition)
→ CC(O)(C#N)Oc1ccccc1: barrier 35.3 ± 0.8 kcal/mol; energy change -9.6 ± 0.8 kcal/mol  (addition)
→ CC(=O)C1=N[C@H]2C=C[C@]1(O)C=C2: barrier 38.6 ± 0.9 kcal/mol; energy change 17.7 ± 0.9 kcal/mol  ([4+2] cycloaddition)
→ CC(=O)/C=N/C1C=CC=CC1=O: barrier 48.8 ± 0.8 kcal/mol; energy change 13.8 ± 0.8 kcal/mol  (addition)
→ CC(=O)C(=N)Oc1ccccc1: barrier 52.2 ± 0.8 kcal/mol; energy change -11.5 ± 0.8 kcal/mol  (addition)

---

Reactions of C=CN(C)C.N#CF
→ CN(C)C(C#N)CF: barrier 54.0 ± 0.6 kcal/mol; energy change -38.3 ± 0.6 kcal/mol

---

Reactions of C=C(P)C=O.O=NSC1=NC1
→ O=CC(=P)CC1(SN=O)CN1: barrier 20.6 ± 0.8 kcal/mol; energy change -31.8 ± 0.8 kcal/mol  (addition)
→ C=C(C=O)PN=O.SC1=NC1: barrier 30.4 ± 0.8 kcal/mol; energy change -1.7 ± 2.1 kcal/mol
→ O=C=C(P)CC1(SN=O)CN1: barrier 36.5 ± 0.8 kcal/mol; energy change -32.3 ± 0.8 kcal/mol  (addition)
→ O=C=C(P)CN(O)SC1=NC1: barrier 41.1 ± 0.9 kcal/mol; energy change -13.1 ± 0.8 kcal/mol  (addition)

---

Reactions of CN(C)C.N#CO
→ C[N+](C)(C)C(=N)[O-]: barrier 42.2 ± 0.5 kcal/mol; energy change -23.1 ± 0.5 kcal/mol  (addition)
→ CN(C)CC(=N)O: barrier 75.2 ± 0.6 kcal/mol; energy change -30.9 ± 0.5 kcal/mol  (addition)

---

Reactions of CC(C)(C)C#N.O=[O+][O-]
→ CC(C)(C)C1=NOOO1: barrier 18.1 ± 0.7 kcal/mol; energy change -19.1 ± 0.7 kcal/mol  ([3+2] cycloaddition)
→ CC(C)(C#N)COOO: barrier 29.8 ± 2.1 kcal/mol; energy change -42.5 ± 0.6 kcal/mol  (addition)